Computed reactant, transition state and product (gas phase, no zero-point energy; ±0.7 kcal/mol)

CO[C@@H](N)[C@@](O)(F)/C(Cl)=N/O → COC(N)C(=O)/C(Cl)=N/O.F (loss of hydrogen fluoride)

Reactant (Å):
C 0.47 0.00 2.58
O 0.61 0.22 1.18
C -0.00 -0.77 0.42
N -1.42 -0.83 0.62
C 0.49 -0.56 -1.03
O 1.85 -0.63 -1.13
F -0.07 -1.61 -1.75
C 0.03 0.71 -1.71
Cl 0.82 1.11 -3.20
N -0.91 1.41 -1.22
O -1.31 2.53 -1.88
H 0.98 0.82 3.07
H -0.58 -0.01 2.87
H 0.93 -0.95 2.87
H 0.40 -1.77 0.68
H -1.87 -0.02 0.22
H -1.80 -1.66 0.20
H 2.20 -1.08 -0.36
H -0.75 2.62 -2.67

Transition state (Å), 42.4 kcal/mol above it:
C 0.47 0.23 2.70
O 0.49 0.46 1.29
C 0.03 -0.64 0.57
N -1.39 -0.80 0.67
C 0.65 -0.39 -0.81
O 1.82 -0.86 -1.06
F 0.03 -1.95 -1.65
C 0.15 0.71 -1.66
Cl 1.01 1.05 -3.12
N -0.88 1.37 -1.29
O -1.31 2.38 -2.07
H 0.81 1.15 3.16
H -0.53 -0.02 3.04
H 1.16 -0.58 2.95
H 0.51 -1.57 0.91
H -1.86 -0.02 0.24
H -1.67 -1.66 0.22
H 1.26 -1.77 -1.48
H -0.71 2.43 -2.84

Product (Å), at -1.4 kcal/mol:
C 0.19 0.17 2.59
O 0.36 0.48 1.21
C -0.07 -0.56 0.38
N -1.50 -0.71 0.38
C 0.55 -0.24 -0.98
O 1.31 -1.00 -1.54
F 1.56 -3.41 -0.48
C 0.21 1.06 -1.64
Cl 1.19 1.55 -2.98
N -0.81 1.72 -1.24
O -1.12 2.87 -1.88
H 0.55 1.03 3.14
H -0.85 -0.01 2.82
H 0.79 -0.71 2.85
H 0.37 -1.52 0.68
H -1.97 0.03 -0.11
H -1.79 -1.62 0.05
H 1.56 -2.58 -0.91
H -0.46 3.01 -2.58

Changing bonds at start, saddle and product (Å; atoms numbered as listed): C5-F7 1.39, 1.88, 3.37; O6-H18 0.96, 1.15, 1.72; F7-H18 2.72, 1.26, 0.93


CO/N=C(/C)C(=O)O → C/C=N/OC.O=C=O (loss of carbon dioxide)

Reactant (Å):
C 0.98 -2.28 0.86
O -0.01 -1.30 0.56
N 0.62 -0.14 0.12
C -0.17 0.80 -0.24
C 0.46 2.07 -0.71
C -1.69 0.80 -0.24
O -2.28 1.80 -0.57
O -2.33 -0.31 0.12
H 1.66 -1.90 1.62
H 0.44 -3.14 1.23
H 1.53 -2.53 -0.04
H 0.12 2.30 -1.72
H 1.54 1.96 -0.70
H 0.17 2.90 -0.08
H -1.67 -0.98 0.36

Transition state (Å), 72.8 kcal/mol above it:
C 0.97 -1.88 1.66
O 0.01 -1.09 0.96
N 0.66 -0.19 0.15
C -0.16 0.49 -0.57
C 0.40 1.58 -1.42
C -1.91 0.69 0.01
O -2.08 1.58 0.75
O -2.50 -0.23 -0.62
H 1.62 -1.24 2.25
H 0.39 -2.54 2.30
H 1.56 -2.46 0.96
H 0.05 1.49 -2.45
H 1.49 1.55 -1.42
H 0.08 2.55 -1.04
H -1.23 -0.25 -0.95

Product (Å), at -9.9 kcal/mol:
C 0.62 -1.55 1.65
O -0.10 -1.14 0.50
N 0.63 -0.11 -0.13
C 0.07 0.21 -1.23
C 0.66 1.31 -2.05
C -2.14 0.62 1.45
O -1.64 0.61 2.49
O -2.67 0.65 0.42
H 0.78 -0.71 2.33
H 0.01 -2.30 2.13
H 1.58 -1.98 1.37
H 0.87 0.95 -3.06
H 1.58 1.67 -1.60
H -0.05 2.13 -2.14
H -0.83 -0.30 -1.55

Bond lengths, start to saddle to product (Å; atoms in order): C4-C6 1.52, 1.86, 3.50; O8-H15 0.97, 1.32, 2.86; C4-H15 2.41, 1.35, 1.09